Lowest calculated barriers found (electronic energies, gas phase; relative to separate molecules; products apart, ions in contact; closed-shell steps only)

# C=C=C(Cl)CF.ONCN1CN1

| product | barrier (kJ/mol) | reaction energy (kJ/mol) |
|---|---|---|
| C=C(ONCN1CN1)C(Cl)CF | 244 ± 4 | -117 ± 4 |

* * *

# CC1(O)COCS1

| product | barrier (kJ/mol) | reaction energy (kJ/mol) |
|---|---|---|
| CC(=O)COCS | 190 ± 2 | 37 ± 2 |
| C/C(O)=C\OCS | 267 ± 2 | 79 ± 2 |
| CC(=S)COCO | 293 ± 2 | 57 ± 2 |
| C=C1COCS1.O | 298 ± 2 | 71 ± 2 |
| CC1=COCS1.O | 313 ± 2 | 58 ± 2 |
| C.O=C1COCS1 | 371 ± 2 | 24 ± 2 |
| OC1COCSC1 | 376 ± 2 | 7 ± 2 |

* * *

# CC1(S)OCC1=N

| product | barrier (kJ/mol) | reaction energy (kJ/mol) |
|---|---|---|
| CC(=S)C(=N)CO | 143 ± 2 | -53 ± 2 |
| CC1=C(NS)CO1 | 226 ± 9 | 90 ± 2 |
| C=C(S)C(=N)CO | 247 ± 2 | -42 ± 2 |
| C=C1OCC1=N.S | 249 ± 2 | 88 ± 2 |
| C[C@@]12OC[C@]1(N)S2 | 256 ± 2 | 19 ± 2 |
| CC(=O)C(=N)CS | 294 ± 2 | -92 ± 2 |
| CC(S)OCC#N | 349 ± 2 | -63 ± 2 |

* * *

# C/[O+]=C(\O)CCO

| product | barrier (kJ/mol) | reaction energy (kJ/mol) |
|---|---|---|
| C[OH+]C(=O)CCO | 229 ± 1 | 74 ± 1 |
| C=C/C(O)=[O+]/C.O | 231 ± 1 | 81 ± 1 |
| CO.OC1=[O+]CC1 | 259 ± 1 | 128 ± 1 |
| CC[OH+]C(=O)OC | 331 ± 1 | 105 ± 1 |

* * *

# C=CC(CNC)N(C)O

| product | barrier (kJ/mol) | reaction energy (kJ/mol) |
|---|---|---|
| C=CC(CNC)N=C.O | 252 ± 3 | -87 ± 3 |
| CNC/C=C/CONC | 409 ± 9 | 29 ± 3 |

* * *

# CC1(F)N=C(COO)CCO1

| product | barrier (kJ/mol) | reaction energy (kJ/mol) |
|---|---|---|
| C[C@@]1(F)N[C@@]2(CCO1)COO2 | 171 ± 3 | 33 ± 3 |
| CC1=NC(COO)=CCO1.F | 204 ± 3 | 69 ± 3 |
| C=C1N=C(COO)CCO1.F | 219 ± 3 | 88 ± 3 |
| CC1=N/C(=C/OO)CCO1.F | 236 ± 3 | 54 ± 3 |
| C/C(F)=N/C(=C\CO)COO | 299 ± 3 | 92 ± 3 |
| C/C(F)=N/C(CC=O)COO | 317 ± 3 | 50 ± 3 |

* * *

# C[C@@H]1[C@H](PCS)C[Si@@H]1S

| product | barrier (kJ/mol) | reaction energy (kJ/mol) |
|---|---|---|
| C[C@@H]([SiH]=S)[C@@H](C)PCS | 192 ± 3 | 8 ± 3 |
| C=P[C@@H]1C[Si@H](S)[C@@H]1C.S | 266 ± 3 | 88 ± 3 |

* * *

# S=NC1C=C1S

| product | barrier (kJ/mol) | reaction energy (kJ/mol) |
|---|---|---|
| S=C=C/C=N/S | 55 ± 9 | -186 ± 9 |
| S=C=C/C=N\S | 58 ± 9 | -187 ± 9 |
| [S-]/N=C\C=C=[SH+] | 65 ± 9 | -1 ± 9 |

* * *

# C=C(CF)CCl.C=NCC#CS

| product | barrier (kJ/mol) | reaction energy (kJ/mol) |
|---|---|---|
| C=NCC(=C=S)C(C)(CF)CCl | 69 ± 4 | -172 ± 4 |
| C=NCC(=C=S)CC(CF)CCl | 79 ± 4 | -168 ± 4 |
| C=NC/C=C(\S)C/C(=C/F)CCl | 144 ± 4 | -178 ± 4 |
| C=C(CF)CCl.C=NC=C=CS | 277 ± 4 | -14 ± 4 |

* * *

# [O-]C(CO)OO

| product | barrier (kJ/mol) | reaction energy (kJ/mol) |
|---|---|---|
| O=CC[O-].OO | 57 ± 1 | 52 ± 1 |

* * *

# NC1=CCOC1.SC1C=NCO1

| product | barrier (kJ/mol) | reaction energy (kJ/mol) |
|---|---|---|
| NC1=COC[C@@H]1[C@@H]1NCO[C@H]1S | 139 ± 4 | -80 ± 4 |
| N[C@@]1([C@H]2N=CO[C@@H]2S)CCOC1 | 153 ± 4 | -133 ± 4 |
| NC1(N2C=C(S)OC2)CCOC1 | 154 ± 4 | -43 ± 4 |
| N[C@@H]1COC[C@H]1[C@@H]1N=CO[C@@H]1S | 157 ± 4 | -112 ± 4 |
| N[C@@]1([C@H]2N=CO[C@H]2S)CCOC1 | 182 ± 4 | -126 ± 4 |

* * *

# CCN1C[C@@H](C)O[C@@H]1[C@H](C)Cl

| product | barrier (kJ/mol) | reaction energy (kJ/mol) |
|---|---|---|
| CCN([C][C@H](C)Cl)C[C@@H](C)O | 216 ± 3 | 163 ± 3 |